Calculated reactions (gas phase, no zero-point energy; reactants and products apart; closed-shell steps only; ±0.7 kcal/mol)

reactant: CCO[CH:1]1[NH:2]NP[O:3]1
product: CCO/[CH:1]=[N:2]/NP[OH:3]
bonds: broken C1-O3, N2-H4; formed O3-H4
barrier: 37 kcal/mol
reaction energy: 2 kcal/mol

reactant: CC[O:1][CH:2]1OPN[NH:3]1
product: CC[OH:1].N1PO[CH:2]=[N:3]1
bonds: broken O1-C2, N3-H4; formed O1-H4
barrier: 54 kcal/mol
reaction energy: 12 kcal/mol

reactant: CCOC1O[PH:2]N[NH:1]1
product: CCOC1O[P-:2]N[NH2+:1]1
bonds: broken P2-H3; formed N1-H3
barrier: 58 kcal/mol
reaction energy: 48 kcal/mol

reactant: N1NC([O:3][CH2:2][CH3:1])OP1
product: N1NC([OH:3])OP1.[CH2:1]=[CH2:2]
bonds: broken C1-H4, C2-O3; formed O3-H4
barrier: 71 kcal/mol
reaction energy: 18 kcal/mol

reactant: C[CH2:1][O:2][CH:3]1OPN[NH:4]1
product: C[CH2:1][NH:4]NPO[CH:3]=[O:2]
bonds: broken C1-O2, C3-N4; formed C1-N4
barrier: 82 kcal/mol
reaction energy: -5 kcal/mol

* * *

reactant: CC1CC1C[BH2-:1][N+:2]1(C)S[C:3]1=S
product: C[C@H]1C[C@@H]1C[BH:1][N:2](C)S[CH:3]=S
bonds: broken B1-H4, N2-C3; formed H4-C3
barrier: 17 kcal/mol
reaction energy: -49 kcal/mol

* * *

reactant: C/C(C#[N:3])=C/[SH:4].CN/C([OH:1])=[CH:2]\F
product: CC(=C=[NH:3])C=[S:4].CNC(=[O:1])[CH2:2]F
bonds: broken O1-H5, S4-H6; formed C2-H6, H5-N3
barrier: 3 kcal/mol
reaction energy: -10 kcal/mol

reactant: C/[C:3](C#N)=[CH:4]/S.C[NH:1]/C(O)=[CH:2]\F
product: C/[N:1]=C(\O)[C@H:2](F)[C@:3](C)(C#N)[CH2:4]S
bonds: broken N1-H5; formed C2-C3, H5-C4
barrier: 33 kcal/mol
reaction energy: -31 kcal/mol

reactant: C/[C:3](C#N)=C/[SH:4].CN/[C:1](O)=[CH:2]\F
product: CN[C@H:1](O)[C@H:2](F)[C@@:3](C)(C#N)C=[S:4]
bonds: broken S4-H5; formed C1-H5, C2-C3
barrier: 37 kcal/mol
reaction energy: -19 kcal/mol

* * *

reactant: CO[C@](N)(CN)[C@@H](C)[CH2:1][CH2:2][OH:3]
product: COC(N)(CN)C(C)[CH3:1].[CH2:2]=[O:3]
bonds: broken C1-C2, O3-H4; formed C1-H4
barrier: 95 kcal/mol
reaction energy: 19 kcal/mol

* * *

reactant: CCC(=[S:1])[NH:2][O:3][CH2:4]OC(C)O
product: CC(O)O[CH:4]=[O:3].CCC([SH:1])=[NH:2]
bonds: broken N2-O3, C4-H5; formed S1-H5
barrier: 38 kcal/mol
reaction energy: -36 kcal/mol

reactant: CC(O)OCONC([CH2:1]C)=[S:2]
product: CC(O)OCON/C(=[CH:1]/C)[SH:2]
bonds: broken C1-H3; formed S2-H3
barrier: 69 kcal/mol
reaction energy: 16 kcal/mol

* * *

reactant: CC[C:2](C)(C(C)=[CH2:1])[O:3][CH2:4]N
product: CC[C:2](C)=C(C)[CH3:1].N[CH:4]=[O:3]
bonds: broken C2-O3, C4-H5; formed C1-H5
barrier: 45 kcal/mol
reaction energy: -10 kcal/mol

reactant: C=C(C)C(C)(CC)[O:1][CH2:2][NH2:3]
product: C=C(C)C(C)(CC)[OH:1].[CH2:2]=[NH:3]
bonds: broken O1-C2, N3-H4; formed O1-H4
barrier: 57 kcal/mol
reaction energy: 18 kcal/mol

reactant: CC[C:2](C)(C(C)=[CH2:1])[O:3]CN
product: CC/[C:2](C)=C(/C)[CH2:1][O:3]CN
bonds: broken C2-O3; formed C1-O3
barrier: 65 kcal/mol
reaction energy: 3 kcal/mol

reactant: C=C(C)[C:1](CC)([CH3:2])[O:3]CN
product: C=C(C)[C:1](CC)=[CH2:2].NC[OH:3]
bonds: broken C1-O3, C2-H4; formed O3-H4
barrier: 66 kcal/mol
reaction energy: 14 kcal/mol

reactant: C=C(C)[C:1](C)([CH2:2]C)[O:3]CN
product: C=C(C)/[C:1](C)=[CH:2]/C.NC[OH:3]
bonds: broken C1-O3, C2-H4; formed O3-H4
barrier: 66 kcal/mol
reaction energy: 12 kcal/mol

reactant: C=C(C)[C:1](C)([CH2:2]C)[O:3]CN
product: C=C(C)/[C:1](C)=[CH:2]\C.NC[OH:3]
bonds: broken C1-O3, C2-H4; formed O3-H4
barrier: 69 kcal/mol
reaction energy: 15 kcal/mol